Isomers, calculated energies in kcal/mol (electronic energies, gas phase; best shapes found; machine-learned potential, ±0.4 kcal/mol)

| isomer | energy |
|---|---|
| C#C[SiH2]C=C=C | 0.0 |
| C#C[SiH]1C=C1C | 1.6 |
| C#CC1[SiH2]C1=C | 21.4 |